Calculated start, saddle point and product (gas phase, no zero-point energy; ±0.7 kcal/mol)

CC(O)C(=O)CS → C[C@H](O)[C@]1(O)CS1

Reactant (Å):
C 0.889 -0.904 -1.335
C -0.331 -0.029 -1.091
O -0.380 0.996 -2.044
C -0.337 0.561 0.308
O -0.421 1.759 0.460
C -0.205 -0.403 1.465
S -0.888 0.215 3.016
H 0.903 -1.770 -0.674
H 1.801 -0.326 -1.191
H 0.866 -1.257 -2.364
H -1.235 -0.648 -1.161
H -0.506 1.817 -1.551
H 0.857 -0.632 1.574
H -0.712 -1.338 1.229
H -0.547 1.490 2.791

Transition state (Å), 38.5 kcal/mol above it:
C 0.729 -0.815 -1.495
C -0.416 -0.006 -0.898
O -0.664 1.076 -1.751
C -0.079 0.397 0.497
O 0.115 1.636 0.732
C 0.026 -0.564 1.597
S -1.129 0.252 2.764
H 0.938 -1.699 -0.897
H 1.623 -0.199 -1.561
H 0.442 -1.124 -2.496
H -1.297 -0.654 -0.793
H -1.212 1.722 -1.297
H 1.044 -0.604 1.989
H -0.296 -1.554 1.283
H -0.070 1.664 1.759

Product (Å), at 9.6 kcal/mol:
C 0.653 -0.422 -1.658
C -0.505 -0.106 -0.736
O -1.246 0.935 -1.338
C -0.021 0.280 0.645
O 0.959 1.253 0.599
C 0.025 -0.755 1.693
S -1.330 0.455 1.917
H 1.267 -1.221 -1.245
H 1.267 0.465 -1.792
H 0.266 -0.734 -2.625
H -1.135 -0.993 -0.608
H -1.977 1.144 -0.751
H 0.820 -0.686 2.421
H -0.302 -1.758 1.449
H 1.012 1.668 1.464

Bond lengths, start to saddle to product (Å; atoms in order): S7–H15 1.34, 2.03, 2.68; C4–S7 2.79, 2.50, 1.83; O5–H15 2.35, 1.04, 0.96


O=N/C(=C(/S)Cl)C1(O)CO1 → O=N/C(C(=S)Cl)=C(\O)CO

Reactant (Å):
O -1.504 -1.397 -1.455
N -1.222 -0.234 -1.702
C -0.431 0.390 -0.700
C -0.112 1.692 -0.893
S 0.822 2.726 0.133
Cl -0.657 2.537 -2.285
C -0.044 -0.408 0.493
O -1.036 -0.365 1.440
C 0.875 -1.530 0.364
O 1.293 -0.278 0.965
H 1.201 1.772 0.994
H -0.862 -1.034 2.109
H 0.786 -2.355 1.059
H 1.335 -1.753 -0.589

Transition state (Å), 16.8 kcal/mol above it:
O -1.998 -1.236 -1.314
N -1.647 -0.072 -1.501
C -0.649 0.422 -0.643
C -0.019 1.601 -1.006
S 1.334 2.314 -0.299
Cl -0.673 2.439 -2.371
C -0.238 -0.473 0.457
O -1.224 -0.888 1.220
C 1.107 -1.016 0.564
O 1.064 0.139 1.436
H 1.347 1.040 0.854
H -0.977 -1.680 1.710
H 1.261 -1.932 1.122
H 1.757 -0.893 -0.295

Product (Å), at -11.3 kcal/mol:
O -2.924 -0.336 -0.561
N -2.101 0.252 -1.230
C -0.777 0.353 -0.660
C 0.023 1.440 -1.202
S 1.148 2.293 -0.395
Cl -0.355 1.859 -2.841
C -0.268 -0.563 0.223
O -1.074 -1.457 0.787
C 1.193 -0.696 0.570
O 1.472 -0.102 1.817
H 1.417 0.852 1.673
H -0.543 -2.072 1.305
H 1.416 -1.760 0.675
H 1.814 -0.297 -0.229

Changing bonds at start, saddle and product (Å; atoms numbered as listed): S5–H11 1.34, 1.72, 2.53; C7–O10 1.42, 1.74, 2.40; O10–H11 2.05, 1.11, 0.97


CC[C@H](F)C/C(Br)=C\[C@H](C)O → C/C=C/C(Br)=C/C(F)CC.O (loss of water)

Reactant (Å):
C -0.401 -2.393 0.154
C 1.039 -2.167 0.593
C 1.863 -1.465 -0.463
F 3.197 -1.465 -0.058
C 1.441 -0.034 -0.791
C 1.098 0.839 0.375
Br 2.541 1.197 1.563
C -0.076 1.412 0.649
C -1.334 1.321 -0.167
C -1.804 2.707 -0.576
O -2.354 0.628 0.550
H -0.948 -1.458 0.051
H -0.440 -2.924 -0.799
H -0.933 -2.994 0.888
H 1.526 -3.121 0.796
H 1.076 -1.585 1.515
H 1.834 -2.036 -1.395
H 0.577 -0.091 -1.450
H 2.253 0.421 -1.361
H -0.147 2.033 1.537
H -1.176 0.717 -1.057
H -1.985 3.319 0.310
H -1.049 3.206 -1.182
H -2.729 2.635 -1.144
H -2.518 1.102 1.369

Transition state (Å), 61.9 kcal/mol above it:
C 0.020 -2.716 1.367
C 1.436 -2.445 0.886
C 1.497 -1.609 -0.379
F 2.872 -1.416 -0.663
C 0.772 -0.306 -0.462
C 0.803 0.780 0.437
Br 1.610 0.647 2.153
C 0.095 1.948 0.228
C -0.738 1.997 -0.934
C -1.734 3.106 -1.055
O -1.693 0.552 -0.905
H -0.468 -1.796 1.689
H -0.588 -3.167 0.581
H 0.030 -3.402 2.214
H 1.939 -3.386 0.658
H 2.017 -1.960 1.665
H 1.127 -2.220 -1.207
H -0.821 -0.086 -0.660
H 0.758 0.041 -1.498
H -0.022 2.684 1.008
H -0.275 1.734 -1.881
H -2.297 3.235 -0.131
H -1.187 4.030 -1.243
H -2.418 2.936 -1.881
H -2.184 0.626 -0.078

Product (Å), at 8.6 kcal/mol:
C -0.138 -3.077 0.589
C 1.308 -2.612 0.697
C 1.668 -1.632 -0.404
F 3.030 -1.352 -0.336
C 0.861 -0.368 -0.355
C 1.004 0.678 0.463
Br 2.317 0.735 1.833
C 0.173 1.885 0.424
C -0.250 2.459 -0.710
C -1.127 3.667 -0.758
O -2.442 -0.101 -0.288
H -0.835 -2.243 0.677
H -0.322 -3.564 -0.370
H -0.367 -3.795 1.374
H 1.990 -3.459 0.617
H 1.490 -2.132 1.658
H 1.504 -2.102 -1.376
H -1.917 0.670 -0.052
H 0.023 -0.321 -1.041
H -0.076 2.331 1.380
H 0.069 2.036 -1.656
H -1.383 4.009 0.243
H -0.631 4.483 -1.285
H -2.049 3.454 -1.300
H -3.348 0.158 -0.114

Changing bonds at start, saddle and product (Å; atoms numbered as listed): C5–H18 1.09, 1.62, 2.98; C9–O11 1.43, 1.73, 3.40; O11–H18 3.62, 1.11, 0.96